Computed reactions and their energies (gas phase, no zero-point energy; ±3 kJ/mol)

reaction, reaction energy (kJ/mol)
O=C=C1CCP1O >> O=PCCC#CO  142
O=C=C1CCP1O >> O=C=CCCP=O  17
O=C=C1CCP1O >> OP1CCC#CO1  163
O=C=C1CCP1O >> CCC(=C=O)P=O  -50
O=C=C1CCP1O >> O=CC1=CCP1O  7
N[C@@]1(C=O)CC[C@H](O)S1 >> N[C@]12CC[C@H](O[C@H]1O)S2  -14
N[C@@]1(C=O)CC[C@H](O)S1 >> N=C(C=O)CCC(O)S  65
N[C@@]1(C=O)CC[C@H](O)S1 >> N/C(C=O)=C/CC(O)S  62
N[C@@]1(C=O)CC[C@H](O)S1 >> NC(S)(C=O)CCC=O  52
CCC(=C=C(S)OC)/N=N/C >> CCC(=C=C([S-])OC)/N=[NH+]/C  44
CCC(=C=C(S)OC)/N=N/C >> CN/N=C1/C(=C(/S)OC)C1C  41
CCC(=C=C(S)OC)/N=N/C >> C=NNC(=C=C(S)OC)CC  -6